Computed reactions and barriers (gas phase, no zero-point energy; reactants and products apart; closed-shell steps only)

CN(C)/[CH:1]=C\[N+](=O)[O-:2].C[SH:3] → CN(C)[CH:1](/C=[N+](/[O-])[OH:2])[S:3]C (addition): broken S3–H4; formed C1–S3, O2–H4; Ea = 16 ± 1 kcal/mol, reaction energy -6 ± 1 kcal/mol

CN(C)/[CH:1]=C\[N+](=O)[O-:2].[CH3:3][SH:4] → CN(C)[CH:1](/C=[N+](/[O-])[O:2][CH3:3])[SH:4] (two become one): broken C3–S4; formed C1–S4, O2–C3; Ea = 75 ± 1 kcal/mol, reaction energy 3 ± 1 kcal/mol


CN(N)C[N:1]1N=C[O:2]1 → CN(N)C/[N:1]=N/C=[O:2] (ring opening): broken N1–O2; Ea = 17 ± 1 kcal/mol, reaction energy -37 ± 1 kcal/mol


CO[N:1]1[C@@H:2](C)C[C@H:3]1C → CO/[N:1]=[C:3](\C)C[CH2:2]C (rearrangement): broken N1–C2, C3–H4; formed C2–H4; Ea = 64 ± 2 kcal/mol, reaction energy -16 ± 1 kcal/mol


CO[CH:1]1C=N[O:2][CH2:3][CH2:4]1 → CO/[CH:1]=C/N=[O:2].[CH2:3]=[CH2:4] (retro-[4+2] cycloaddition): broken C1–C4, O2–C3; Ea = 58 ± 1 kcal/mol, reaction energy 42 ± 1 kcal/mol

C1=[N:4]OCC[CH:3]1[O:2][CH3:1] → C1=[CH:3]CCO[NH:4]1.[CH2:1]=[O:2] (loss of formaldehyde): broken C1–H5, O2–C3; formed N4–H5; Ea = 60 ± 1 kcal/mol, reaction energy 19 ± 1 kcal/mol

C[O:1][CH:2]1C=NOC[CH2:3]1 → C1=NOC[CH:3]=[CH:2]1.C[OH:1] (loss of methanol): broken O1–C2, C3–H4; formed O1–H4; Ea = 69 ± 1 kcal/mol, reaction energy 15 ± 1 kcal/mol

COC1C=N[O:1][CH2:2][CH2:3]1 → COC(/C=N\[OH:1])[CH:3]=[CH2:2] (rearrangement): broken O1–C2, C3–H4; formed O1–H4; Ea = 80 ± 1 kcal/mol, reaction energy 9 ± 1 kcal/mol

CO[CH:1]1C=N[O:2][CH2:3]C1 → CO/[C:1](=C/N=[O:2])C[CH3:3] (rearrangement): broken C1–H4, O2–C3; formed C3–H4; Ea = 92 ± 1 kcal/mol, reaction energy 9 ± 1 kcal/mol

COC1CC[O:3][N:2]=[CH:1]1 → COC1CC[O:3][C:1]1=[NH:2] (rearrangement): broken C1–H4, N2–O3; formed C1–O3, N2–H4; Ea = 92 ± 1 kcal/mol, reaction energy -39 ± 1 kcal/mol


C(=[O:3])[OH:4].O=[C:2]=[CH:1]B(O)O → O=[C:2]([CH2:1]B(O)O)[O:3]C=[O:4] (addition): broken O4–H5; formed C1–H5, C2–O3; Ea = 21 ± 1 kcal/mol, reaction energy -14 ± 1 kcal/mol

O=C=[CH:1][B:2](O)O.O[CH:4]=[O:3] → O=C=[CH:1][CH:4](O)[O:3][B:2](O)O (two become one): broken C1–B2; formed C1–C4, B2–O3; Ea = 29 ± 1 kcal/mol, reaction energy -14 ± 1 kcal/mol

O=[C:2]=[CH:1]B(O)O.O[CH:4]=[O:3] → O=[C:2]1[C@@H:1](B(O)O)[C@H:4](O)[O:3]1 ([2+2] cycloaddition): formed C1–C4, C2–O3; Ea = 39 ± 1 kcal/mol, reaction energy -5 ± 1 kcal/mol

OB(O)[CH:1]=C=[O:2].O[CH:4]=[O:3] → OB(O)[C:1]#C[O:2][CH:4](O)[OH:3] (addition): broken C1–H5; formed O2–C4, H5–O3; Ea = 49 ± 1 kcal/mol, reaction energy 34 ± 1 kcal/mol

O=[CH:3][OH:4].OB(O)C=[C:1]=[O:2] → O=[CH:3][O:2]/[C:1](=C\B(O)O)[OH:4] (two become one): broken C3–O4; formed C1–O4, O2–C3; Ea = 50 ± 1 kcal/mol, reaction energy -1 ± 1 kcal/mol


BrC1(C[OH:3])C=C1.c1csc([CH:2]=[O:1])c1 → BrC1(C[O:3][CH:2](c2cccs2)[OH:1])C=C1 (addition): broken O3–H4; formed O1–H4, C2–O3; Ea = 35 ± 1 kcal/mol, reaction energy -8 ± 1 kcal/mol


N=CP1C(=O)[NH:1]1.OCC[C:2](Br)=[S:3] → N=CP1C(=O)[N:1]1[S:3][CH:2](Br)CCO (addition): broken N1–H4; formed N1–S3, H4–C2; Ea = 57 ± 1 kcal/mol, reaction energy -12 ± 1 kcal/mol


C[C:1]1(F)C(Cl)=C[CH2:2]1 → C/[C:1](F)=C(/Cl)C=[CH2:2] (ring opening): broken C1–C2; Ea = 35 ± 1 kcal/mol, reaction energy -5 ± 1 kcal/mol

ClC1=CC[C:2]1([CH3:1])[F:3] → ClC1=CC[C:2]1=[CH2:1].[FH:3] (loss of hydrogen fluoride): broken C1–H4, C2–F3; formed F3–H4; Ea = 62 ± 1 kcal/mol, reaction energy 17 ± 1 kcal/mol

C[C:1]1([F:2])C[CH:3]=C1Cl → C[C:1]1=C(Cl)[CH:3]([F:2])C1 ([1,3] shift of a group): broken C1–F2; formed F2–C3; Ea = 62 ± 1 kcal/mol, reaction energy 0 ± 1 kcal/mol

C[C:1]1([F:2])C(Cl)=C[CH2:3]1 → C[C:1]1=[CH:3]C=C1Cl.[FH:2] (loss of hydrogen fluoride): broken C1–F2, C3–H4; formed F2–H4; Ea = 78 ± 1 kcal/mol, reaction energy 50 ± 1 kcal/mol

C[C:1]1([F:2])C(Cl)=[CH:4][CH2:3]1 → C[C:1]1([CH2:3][F:2])C(Cl)=[CH:4]1 (rearrangement): broken C1–F2, C3–C4; formed C1–C4, F2–C3; Ea = 92 ± 1 kcal/mol, reaction energy 32 ± 1 kcal/mol